Substitution at carbon, calculated barrier (gas phase, electronic energies; relative to the pair in contact; from a machine-learned potential, ±3 kJ/mol)

(barrier; kJ/mol)
N.[O-]/C(Cl)=C/Br | [Br-].[NH3+]/C=C(\[O-])Cl | 204
C=C/C=C\SC.C=[N+]([O-])[O-] | C=C/C=C\[S-].C=[N+]([O-])OC | 129
C=C/C=C\SC.C=[N+]([O-])[O-] | C=C/C=C\C[N+](=O)[O-].C[S-] | 86
C=[N+]([O-])[O-].COC(=O)CO | C=[N+]([O-])OC.O=C([O-])CO | 80